Computed reactions and their energies (electronic energies, gas phase; reactants and products apart; machine-learned potential, ±0.7 kcal/mol)

reactant: CC(C)(Br)C[OH:3].SCCC[C:2]#[CH:1]
product: CC(C)(Br)C[O:3][C:2](CCCS)=[CH2:1]
bonds: broken O3–H4; formed C1–H4, C2–O3
reaction energy: -32 kcal/mol

reactant: CC(C)(Br)C[OH:3].SCCC[C:2]#[CH:1]
product: CC(C)(Br)C[O:3]/[CH:1]=[CH:2]/CCCS
bonds: broken O3–H4; formed C1–O3, C2–H4
reaction energy: -27 kcal/mol

* * *

reactant: C[C:1]1([Cl:2])OC(=O)C1=[C:3]=O
product: C[C:1]1=C([C:3](=O)[Cl:2])C(=O)O1
bonds: broken C1–Cl2; formed Cl2–C3
reaction energy: -4 kcal/mol

reactant: C[C:1]1(Cl)[O:2][C:3](=O)[C:4]1=C=O
product: C[C:1](Cl)=[C:4]=C=O.O=[C:3]=[O:2]
bonds: broken C1–O2, C3–C4
reaction energy: -4 kcal/mol

reactant: C[C:1]1(Cl)[O:2][C:3](=O)[C:4]1=C=O
product: C[C:1](Cl)=[O:2].O=C=[C:4]=[C:3]=O
bonds: broken C1–C4, O2–C3
reaction energy: 1 kcal/mol

* * *

reactant: C[BH-:2](C)[NH+]=[C:1]=NCC(N)=O
product: C[B:2](C)N/[CH:1]=N/CC(N)=O
bonds: broken B2–H3; formed C1–H3
reaction energy: -47 kcal/mol

reactant: C[BH-:2]([NH+]=[C:1]=NCC(N)=O)[CH3:3]
product: C[BH:2]N/[C:1](=N/CC(N)=O)[CH3:3]
bonds: broken B2–C3; formed C1–C3
reaction energy: -40 kcal/mol